Lowest calculated barriers found (electronic energies, gas phase; products apart; closed-shell steps only)

Reactant: N=CC(F)(Cl)C#CF
Product: C#N.FC=C=C(F)Cl
Barrier: 35.5 ± 0.6 kcal/mol
Reaction energy: -4.7 ± 0.6 kcal/mol

Reactant: N=CC(F)(Cl)C#CF
Product: N=CC(F)=C=C(F)Cl
Barrier: 45.1 ± 0.6 kcal/mol
Reaction energy: -15.7 ± 0.6 kcal/mol

Reactant: N=CC(F)(Cl)C#CF
Product: N=CC(Cl)=C=C(F)F
Barrier: 56.4 ± 0.6 kcal/mol
Reaction energy: -20.5 ± 0.6 kcal/mol

Reactant: N=CC(F)(Cl)C#CF
Product: N=CC1(F)C(F)=C1Cl
Barrier: 59.0 ± 2.1 kcal/mol
Reaction energy: -1.1 ± 0.6 kcal/mol

Reactant: N=CC(F)(Cl)C#CF
Product: Cl.N=C=C(F)C#CF
Barrier: 68.7 ± 2.1 kcal/mol
Reaction energy: 26.5 ± 0.6 kcal/mol

Reactant: N=CC(F)(Cl)C#CF
Product: N=CC1(Cl)C(F)=C1F
Barrier: 74.1 ± 2.1 kcal/mol
Reaction energy: 7.0 ± 0.6 kcal/mol

Reactant: C/C=C1\OC(S)COC1=O
Product: CCC(=O)C(=O)OCC=S
Barrier: 40.5 ± 0.7 kcal/mol
Reaction energy: 2.9 ± 0.7 kcal/mol

Reactant: C/C=C1\OC(S)COC1=O
Product: C/C=C1\OC(CO)SC1=O
Barrier: 46.1 ± 0.7 kcal/mol
Reaction energy: -1.5 ± 0.7 kcal/mol

Reactant: C/C=C1\OC(S)COC1=O
Product: C/C=C1\O[C@@H]2CO[C@@]1(O)S2
Barrier: 55.5 ± 0.7 kcal/mol
Reaction energy: 12.0 ± 0.7 kcal/mol

Reactant: C/C=C1\OC(S)COC1=O
Product: CCC(=O)C(=O)O/C=C/S
Barrier: 60.5 ± 0.7 kcal/mol
Reaction energy: 4.3 ± 0.7 kcal/mol

Reactant: C/C=C1\OC(S)COC1=O
Product: C=C(S)O/C(=C\C)C(=O)O
Barrier: 82.8 ± 0.7 kcal/mol
Reaction energy: 4.7 ± 0.7 kcal/mol

Reactant: NC1(N)CCNC1
Product: N.N=C1CCNC1
Barrier: 58.2 ± 0.5 kcal/mol
Reaction energy: 12.2 ± 0.5 kcal/mol

Reactant: NC1(N)CCNC1
Product: N.NC1=CCNC1
Barrier: 71.4 ± 0.5 kcal/mol
Reaction energy: 15.0 ± 0.5 kcal/mol

Reactant: NC1(N)CCNC1
Product: N.NC1=CNCC1
Barrier: 75.3 ± 0.5 kcal/mol
Reaction energy: 14.5 ± 0.5 kcal/mol

Reactant: NC1(N)CCNC1
Product: CNCCC(=N)N
Barrier: 81.3 ± 0.5 kcal/mol
Reaction energy: 1.0 ± 0.5 kcal/mol

Reactant: NC1(N)CCNC1
Product: CCNCC(=N)N
Barrier: 83.3 ± 0.5 kcal/mol
Reaction energy: -1.2 ± 0.5 kcal/mol

Reactant: NC1(N)CCNC1
Product: C=NCC(C)(N)N
Barrier: 84.8 ± 2.1 kcal/mol
Reaction energy: 9.3 ± 0.5 kcal/mol

Reactant: C=NCN(CSN)N(C)S
Product: C=NC[NH+](CSN)N(C)[S-]
Barrier: 32.9 ± 0.7 kcal/mol
Reaction energy: 16.7 ± 0.7 kcal/mol

Reactant: C=NCN(CSN)N(C)S
Product: C=NC/N=C/SN.CNS
Barrier: 61.1 ± 0.7 kcal/mol
Reaction energy: -12.2 ± 0.7 kcal/mol

Reactant: C=NCN(CSN)N(C)S
Product: CN(S)N1CNCC1SN
Barrier: 82.4 ± 0.7 kcal/mol
Reaction energy: -19.1 ± 0.7 kcal/mol